Easiest reactions found, calculated (gas phase, electronic energies; products apart; from a machine-learned potential, ±2 kJ/mol)

Reactions of CC1(O)NC(Cl)=C1CO
- C/C(O)=C(/CO)C(=N)Cl: activation energy 58 kJ/mol; ΔE = -93 kJ/mol  (ring opening)

Reactions of CC1OC2(C)[BH2-][NH+]12
- C/C=[NH+]/[BH2-]C(C)=O: activation energy 30 kJ/mol; ΔE = -134 kJ/mol
- CC1=[NH+][BH2-]1.CC=O: activation energy 148 kJ/mol; ΔE = 51 kJ/mol  (retro-[2+2] cycloaddition)
- C[C@@H]1[OH+][C@@]2(C)[BH2-]N12: activation energy 349 kJ/mol; ΔE = 176 kJ/mol  (hydrogen shift)